Isomers, calculated energies in kcal/mol (electronic energies, gas phase; best shapes found; ±0.5 kcal/mol)

CC1=NCC(O)O1 < CC1=NC(O)CO1 < C=C(O)/N=C(/C)O < C/C(O)=N/CC=O < CC(=O)N1CC1O < C=C(O)N1CC1O
0, 3, 8, 10, 22, 41

---

C/C(F)=C1/C=NCCC1 < C=C(F)C1=CNCCC1 ≈ CC(F)C1=CN=CCC1 < C[C@H](F)[C@@]12C=NC[C@@H]1C2 < C=C(F)C(=C)/C=N\CC < C/C(F)=C1/[C]NCCC1
0, 1, 1, 10, 25, 36

---

CS/C(C)=N\S < CSC/C=N/S < C=C(NS)SC < CSC1CN1S < C/[S+]=C/CN[S-]
0, 6, 10, 27, 35

---

C=CC/N=C(/C)N < N[C@H]1C[C@H]2CN2C1 < C=CCNCC=N < C=CCN1CC1N
0, 13, 17, 29